Computed reactions, easiest found (electronic energies, gas phase; reactants and products apart; closed-shell steps only)

reaction, barrier, reaction energy (kcal/mol)
N=C1OC(=O)C1=O.N=C1SCC1=O>>N=C(O)C(=O)C(=O)/N=C1/SCC1=O,18.3 ± 0.9,-25.7 ± 0.9
N=C1OC(=O)C1=O.N=C1SCC1=O>>N=C(/[NH+]=C1\OC(=O)C1=O)C(=O)C[S-],43.8 ± 0.9,30.9 ± 2.2
CC(=O)C1C[O+]1[B-](F)(F)F>>CC(=O)C(CF)OB(F)F,38.9 ± 0.7,-10.4 ± 0.7
CC(=O)C1C[O+]1[B-](F)(F)F>>CC(=O)C/C=[O+]/[B-](F)(F)F,42.6 ± 0.7,-21.1 ± 0.7
CC(=O)NC1COO1>>C=O.CC(=O)NC=O,25.8 ± 2.1,-62.9 ± 0.6
CC(=O)NC1COO1>>CC(=O)/N=C/COO,44.9 ± 0.6,1.8 ± 0.6
CC(=O)NC1COO1>>C/C(O)=N\C1COO1,45.1 ± 0.6,12.2 ± 0.6
CC(=O)NC1COO1>>CC(=O)OOCC=N,59.3 ± 0.6,-1.7 ± 0.6
CC(C#CC(C)F)=C1CC1>>C=C1CC(C(C)F)=C=C1C,55.5 ± 0.8,8.1 ± 2.1
CC(C#CC(C)F)=C1CC1>>CC(=C=CC(C)F)C1=CC1,59.8 ± 0.7,12.0 ± 0.7
CC(C#CC(C)F)=C1CC1>>C=C/C=C(/C)C#CC(C)F,78.3 ± 0.7,-20.6 ± 0.7
CC(C#CC(C)F)=C1CC1>>C#CC(C)=C1CC1.C=CF,110.8 ± 0.7,28.2 ± 0.7